Easiest reactions found, calculated (gas phase, no zero-point energy; reactants and products apart; closed-shell steps only)

C=C1CO[C@H](C)[C@@]1(CC)OC

| product | barrier (kcal/mol) | reaction energy (kcal/mol) |
|---|---|---|
| C.C=C1[C@@H]2O[C@H](C)[C@@]1(CC)O2 | 93.7 ± 0.5 | 24.9 ± 0.4 |
| C=COCC(=C)C(CC)OC | 104.1 ± 0.5 | 18.5 ± 0.5 |
| C=C1CO[C@H](C)[C@]1(O)CCC | 109.7 ± 2.1 | -11.9 ± 0.4 |

ClC1N=C[C]O1.N/C=C/CF

| product | barrier (kcal/mol) | reaction energy (kcal/mol) |
|---|---|---|
| N[C@H]1[C@H](CF)[C@]12C=N[C@H](Cl)O2 | -0.2 ± 0.8 | -57.8 ± 0.8 |
| N=C[C@H](CF)[C@@H]1C=N[C@@H](Cl)O1 | 2.8 ± 0.8 | -69.8 ± 0.8 |
| FC/C=C/N[C@H]1C=N[C@H](Cl)O1 | 12.1 ± 0.8 | -64.7 ± 0.8 |

BCC(O)C(=O)NC=N

| product | barrier (kcal/mol) | reaction energy (kcal/mol) |
|---|---|---|
| BCC(O)C(=O)/N=C/N | 50.3 ± 0.6 | 1.0 ± 0.6 |
| BC.N=CNC(=O)C=O | 96.1 ± 0.7 | 19.5 ± 0.6 |
| BCCO.N=CN=C=O | 96.7 ± 0.6 | 25.6 ± 0.6 |

C=C[C@H](F)C[C@H](C)OC

| product | barrier (kcal/mol) | reaction energy (kcal/mol) |
|---|---|---|
| C=C/C=C/C(C)OC.F | 60.0 ± 0.6 | 10.1 ± 0.6 |
| C=C=CCC(C)OC.F | 71.2 ± 0.6 | 25.2 ± 0.6 |
| C=CCC(F)C=C.CO | 72.3 ± 0.6 | 20.3 ± 0.6 |
| C[C@H]1C[C@@H](F)[C@H](C)CO1 | 89.8 ± 0.6 | -26.7 ± 0.6 |